Lowest calculated barriers found (gas phase, no zero-point energy; reactants and products apart; closed-shell steps only; from a machine-learned potential)

reactant: C[C@@H]1[C@@H](ON)[C@H]1SC=O
product: C[C@@H](C=O)[C@H](C=S)ON
barrier: 2.68 ± 0.03 eV
reaction energy: -0.14 ± 0.03 eV

reactant: C[C@@H]1[C@@H](ON)[C@H]1SC=O
product: CC1=CC1ON.OC=S
barrier: 2.78 ± 0.03 eV
reaction energy: +1.85 ± 0.03 eV

* * *

reactant: C=C(C)C(O)F.CCC#CC#N
product: CC/C=C(\C#N)C/C(C)=C(\O)F
barrier: 1.59 ± 0.04 eV
reaction energy: -1.57 ± 0.04 eV

reactant: C=C(C)C(O)F.CCC#CC#N
product: C=C(CC(=N)C#CCC)C(O)F
barrier: 1.68 ± 0.04 eV
reaction energy: -0.51 ± 0.04 eV

* * *

reactant: C=CNC(=C)Br.N=CCOCO
product: C=C(Br)/N=C/CC(N)COCO
barrier: 0.88 ± 0.04 eV
reaction energy: -1.11 ± 0.04 eV

reactant: C=CNC(=C)Br.N=CCOCO
product: C=CNC(C)(Br)OCOCC=N
barrier: 1.74 ± 0.04 eV
reaction energy: -0.91 ± 0.04 eV

* * *

reactant: BrC1=NCCC1.COC=C1CC1
product: COC(C1CC1)N1CCC=C1Br
barrier: 1.40 ± 0.04 eV
reaction energy: -1.01 ± 0.04 eV

reactant: BrC1=NCCC1.COC=C1CC1
product: COCC1(C2(Br)CCC=N2)CC1
barrier: 1.42 ± 0.04 eV
reaction energy: -1.56 ± 0.04 eV

reactant: BrC1=NCCC1.COC=C1CC1
product: CO[C@@H](C1CC1)[C@@]1(Br)CCC=N1
barrier: 1.58 ± 0.04 eV
reaction energy: -1.56 ± 0.04 eV

reactant: BrC1=NCCC1.COC=C1CC1
product: CO[C@@H](C1=CC1)[C@]1(Br)CCCN1
barrier: 1.95 ± 0.04 eV
reaction energy: -0.18 ± 0.04 eV

* * *

reactant: CB1CCSCC1
product: C=CSCCBC
barrier: 1.59 ± 0.02 eV
reaction energy: +1.33 ± 0.02 eV

reactant: CB1CCSCC1
product: C[B-]1=CC[SH+]CC1
barrier: 2.51 ± 0.02 eV
reaction energy: +2.42 ± 0.02 eV

reactant: CB1CCSCC1
product: C.C1CB2CC2S1
barrier: 2.60 ± 0.02 eV
reaction energy: +2.27 ± 0.02 eV

reactant: CB1CCSCC1
product: B1=CCSCC1.C
barrier: 2.77 ± 0.02 eV
reaction energy: +2.39 ± 0.02 eV

reactant: CB1CCSCC1
product: CCB(C)CC=S
barrier: 3.29 ± 0.09 eV
reaction energy: +0.73 ± 0.02 eV

* * *

reactant: CC#CC(F)(S)C#N
product: CC#CC(=S)C#N.F
barrier: 2.01 ± 0.03 eV
reaction energy: +0.07 ± 0.02 eV

reactant: CC#CC(F)(S)C#N
product: C/C=C1/SC1(F)C#N
barrier: 2.61 ± 0.03 eV
reaction energy: -0.44 ± 0.02 eV

reactant: CC#CC(F)(S)C#N
product: C=C=C=C(S)C#N.F
barrier: 2.89 ± 0.02 eV
reaction energy: +0.50 ± 0.02 eV

reactant: CC#CC(F)(S)C#N
product: C=C=C=C(F)C#N.S
barrier: 2.91 ± 0.02 eV
reaction energy: +1.10 ± 0.02 eV

reactant: CC#CC(F)(S)C#N
product: C=C=C1C(=N)C1(F)S
barrier: 2.95 ± 0.03 eV
reaction energy: +1.70 ± 0.02 eV

reactant: CC#CC(F)(S)C#N
product: CC#CC1(F)SC1=N
barrier: 2.97 ± 0.03 eV
reaction energy: +0.55 ± 0.02 eV

* * *

reactant: C=C1C(=N)O[C@@H](C)[C@@H]1C
product: C=CC(C)C(=C)C(N)=O
barrier: 2.81 ± 0.03 eV
reaction energy: +0.08 ± 0.03 eV

reactant: C=C1C(=N)O[C@@H](C)[C@@H]1C
product: C=CC(C)C(=C)C(=N)O
barrier: 2.97 ± 0.03 eV
reaction energy: +0.61 ± 0.03 eV

reactant: C=C1C(=N)O[C@@H](C)[C@@H]1C
product: C=C(C#N)[C@@H](C)[C@H](C)O
barrier: 2.99 ± 0.03 eV
reaction energy: +0.25 ± 0.03 eV

reactant: C=C1C(=N)O[C@@H](C)[C@@H]1C
product: C[C@H]1[C@@H]2C[C@@]1(C)C(=N)O2
barrier: 3.13 ± 0.09 eV
reaction energy: +0.58 ± 0.03 eV

reactant: C=C1C(=N)O[C@@H](C)[C@@H]1C
product: C=C(C(N)=O)/C(C)=C/C
barrier: 3.76 ± 0.09 eV
reaction energy: -0.07 ± 0.03 eV

reactant: C=C1C(=N)O[C@@H](C)[C@@H]1C
product: C=C(C=N)C(C)C(C)=O
barrier: 3.87 ± 0.03 eV
reaction energy: +0.37 ± 0.03 eV

reactant: C=C1C(=N)O[C@@H](C)[C@@H]1C
product: C=C[C@@H](C)[C@H](C)OC#N
barrier: 4.53 ± 0.03 eV
reaction energy: +1.01 ± 0.03 eV

* * *

reactant: CC#COC1NO1
product: CC(=C=O)NC=O
barrier: 1.34 ± 0.03 eV
reaction energy: -3.99 ± 0.02 eV

reactant: CC#COC1NO1
product: CC(=C=O)OC=N
barrier: 1.43 ± 0.02 eV
reaction energy: -3.04 ± 0.02 eV

* * *

reactant: CN(C)C1C=C1.CNC(=O)SN
product: CN(C)[C@@H]1C[C@@H]1CNC(=O)SN
barrier: 3.17 ± 0.04 eV
reaction energy: -2.19 ± 0.04 eV

* * *

reactant: CC(O)(CN)C(=O)O
product: CC(=O)CN.O.[C-]#[O+]
barrier: 2.40 ± 0.03 eV
reaction energy: +1.16 ± 0.02 eV

reactant: CC(O)(CN)C(=O)O
product: CC1(CN)OC1(O)O
barrier: 2.46 ± 0.02 eV
reaction energy: +1.38 ± 0.02 eV

reactant: CC(O)(CN)C(=O)O
product: C/C(=C\N)C(=O)O.O
barrier: 3.32 ± 0.02 eV
reaction energy: +0.25 ± 0.02 eV

reactant: CC(O)(CN)C(=O)O
product: C=C(CN)C(=O)O.O
barrier: 3.35 ± 0.02 eV
reaction energy: +0.75 ± 0.02 eV

reactant: CC(O)(CN)C(=O)O
product: CC(O)CN.O=C=O
barrier: 3.51 ± 0.02 eV
reaction energy: -0.14 ± 0.02 eV

reactant: CC(O)(CN)C(=O)O
product: CC(=O)C(=O)O.CN
barrier: 4.28 ± 0.02 eV
reaction energy: +0.84 ± 0.02 eV

* * *

reactant: C=C(CF)C(=O)F
product: FCC1=C(F)OC1
barrier: 2.74 ± 0.02 eV
reaction energy: +1.73 ± 0.02 eV

reactant: C=C(CF)C(=O)F
product: O=C(F)C1(F)CC1
barrier: 3.35 ± 0.09 eV
reaction energy: +0.35 ± 0.02 eV

reactant: C=C(CF)C(=O)F
product: C=C=C.O=C(F)F
barrier: 3.41 ± 0.02 eV
reaction energy: +1.39 ± 0.02 eV

* * *

reactant: CCC#CC1(CCO)CO1
product: CCC#CC(C=O)CCO
barrier: 1.95 ± 0.09 eV
reaction energy: -0.85 ± 0.02 eV

reactant: CCC#CC1(CCO)CO1
product: CC/C=C1/OCCC12CO2
barrier: 2.76 ± 0.02 eV
reaction energy: -0.92 ± 0.02 eV

reactant: CCC#CC1(CCO)CO1
product: CC=C=C=C(CO)CCO
barrier: 2.78 ± 0.02 eV
reaction energy: -0.08 ± 0.02 eV

reactant: CCC#CC1(CCO)CO1
product: CCC#C/C(=C/CO)CO
barrier: 2.81 ± 0.02 eV
reaction energy: -0.44 ± 0.02 eV

reactant: CCC#CC1(CCO)CO1
product: C=O.CCC#CC1(C)CO1
barrier: 4.16 ± 0.02 eV
reaction energy: +0.86 ± 0.02 eV